Isomers, calculated energies in eV (gas phase, no zero-point energy; best shapes found; ±0.02 eV)

| isomer | energy |
|---|---|
| CCC(=O)OC=C=S | 0.00 |
| CCC(=O)OC#CS | 0.81 |
| CCC(=O)OC1=CS1 | 1.19 |

---

| isomer | energy |
|---|---|
| CC(C)=C(Br)P(C)S | 0.00 |
| C=C(Br)C(C)P(C)S | 0.15 |
| C=C(C(C)Br)P(C)S | 0.16 |
| C[C@H]1C[C@]1(Br)P(C)S | 0.34 |
| CP(S)[C@@H]1C[C@]1(C)Br | 0.36 |
| CC1C2C1(Br)[PH]2(C)S | 2.71 |

---

| isomer | energy |
|---|---|
| C/N=C(/NC)C(C)C=N | 0.00 |
| C/N=C1/[C@H](C)[C@@H](N)N1C | 0.22 |
| C/N=C([NH2+]C)\C(C)=C\[NH-] | 1.67 |

---

| isomer | energy |
|---|---|
| COCC(=N)/C(Cl)=C(/C)S | 0.00 |
| C=CC(=S)C(N)(Cl)COC | 0.21 |
| C=C=C(S)C(N)(Cl)COC | 0.86 |

---

| isomer | energy |
|---|---|
| C[C@]1(C#N)CS[C@H](O)C1 | 0.00 |
| CC(C)(C#N)CSC=O | 0.05 |
| CC(C#N)(CS)CC=O | 0.48 |
| CC(C#N)(/C=C\O)CS | 0.83 |

---

| isomer | energy |
|---|---|
| C=C(C)CC(=N)[O-] | 0.00 |
| C=C(C)/C=C(/N)[O-] | 0.14 |
| C=C([CH2-])CC(N)=O | 0.80 |
| C[C-]1CNC(=O)C1 | 1.28 |
| [CH-]=C(C)CC(N)=O | 1.59 |